Isomers by computed energy, kcal/mol (electronic energies, gas phase; best shapes found; ±0.5 kcal/mol)

| isomer | energy |
|---|---|
| CC1CCCC1=N | 0.0 |
| CC1CCC(=N)C1 | 0.2 |
| C=CC(=N)CCC | 16.1 |
| CCCC1=CCN1 | 35.8 |
| CCCC1=NC1C | 36.4 |